Calculated reaction path (gas phase, no zero-point energy; from a machine-learned potential, ±3 kJ/mol)

C=C/C=C(/O)O/C(=C\C)N=C → C=CC(CN=C=CC)C(=O)O ([3,3] sigmatropic shift)

Reactant (Å):
C -1.6 1.0 0.9
C -0.8 2.0 0.5
C -0.1 2.1 -0.7
C 0.3 1.2 -1.6
O 0.8 1.4 -2.8
O 0.2 -0.2 -1.4
C 0.7 -0.7 -0.2
C 0.2 -1.8 0.3
C -1.0 -2.6 -0.3
N 1.9 -0.0 0.2
C 2.0 0.2 1.5
H -1.8 0.1 0.2
H -2.1 1.0 1.9
H -0.7 2.8 1.2
H 0.2 3.1 -1.0
H 1.3 0.6 -3.1
H 0.8 -2.3 1.1
H -1.4 -2.0 -1.1
H -1.7 -2.7 0.5
H -0.7 -3.6 -0.6
H 2.9 0.6 1.9
H 1.2 -0.1 2.2

Transition state (Å), 113 kJ/mol above it:
C -1.7 1.0 1.1
C -0.9 2.0 0.8
C 0.2 2.0 -0.2
C 0.3 1.1 -1.2
O 1.1 1.5 -2.3
O -0.1 -0.1 -1.2
C 0.9 -1.0 -0.1
C 0.4 -2.2 0.1
C -0.9 -2.8 -0.5
N 2.0 -0.3 0.1
C 1.7 0.8 0.8
H -1.7 0.0 0.6
H -2.5 1.1 1.9
H -1.0 2.9 1.4
H 0.7 2.9 -0.3
H 1.2 0.7 -2.8
H 0.9 -2.8 0.8
H -1.3 -2.1 -1.2
H -1.6 -3.0 0.3
H -0.7 -3.7 -1.1
H 2.5 1.5 0.9
H 1.0 0.8 1.7

Product (Å), at -93 kJ/mol:
C -2.0 0.5 -0.4
C -1.1 1.3 0.1
C 0.2 1.6 -0.6
C 0.4 1.3 -2.1
O 1.5 1.9 -2.6
O -0.4 0.7 -2.8
C 1.1 -1.2 0.7
C 0.7 -2.2 1.5
C -0.7 -2.7 1.6
N 1.5 -0.4 -0.1
C 1.4 1.0 0.2
H -2.0 0.1 -1.4
H -2.9 0.3 0.2
H -1.1 1.6 1.1
H 0.4 2.7 -0.5
H 1.5 1.7 -3.5
H 1.5 -2.6 2.2
H -1.3 -2.2 0.9
H -1.1 -2.6 2.6
H -0.7 -3.7 1.3
H 2.3 1.5 -0.2
H 1.3 1.2 1.2

Changing bonds at start, saddle and product (Å; atoms numbered as listed): O6–C7 1.38, 1.75, 4.22; C3–C11 3.62, 2.16, 1.54